Isomers, calculated energies in kcal/mol (electronic energies, gas phase; best shapes found)

C/C=C(\Br)O[SiH2]N < C[C@@H]1O[C@@H]1[Si@H](N)Br < CC(=O)C(Br)[SiH2]N < CC(Br)C(=O)[SiH2]N < C=CC(O)(Br)[SiH2]N < C[C@@H]1O[C@@]1(Br)[SiH2]N
0.0, 2.2 ± 0.5, 11.3 ± 0.5, 18.9 ± 0.5, 27.0 ± 0.5, 37.0 ± 0.5

CSCC1(C)C(=O)C/C1=C/N < CSCC(C)(C=C=N)C(C)=O < CC(=O)C(C)(C#CN)CCS < CSCC(C)(C#CN)C(C)=O
0.0, 1.8 ± 0.8, 13.0 ± 0.8, 13.4 ± 0.8

C/N=C(/C)CC(C)O[SiH3] < C=N[C@@](C)([SiH3])C[C@@H](C)O < C/N=C(/[SiH3])CC(C)OC < C[C@@H]1C[C@](C)([SiH3])N(C)O1
0.0, 28.9 ± 0.7, 38.8 ± 0.6, 52.0 ± 0.6

CC=C=CC(=O)CO < CC=C=C/C(O)=C\O < OC/C(O)=C/C1=CC1 < C/C=C1\C=C([O-])C[OH+]1
0.0, 14.3 ± 0.3, 28.8 ± 0.3, 36.1 ± 0.4

CC1=NCN(C)C2=C1C2 < C=NC(=C)C1=C(NC)C1 < C=C1NCN(C)C2=C1C2 < CC1=C2C[C-]2[N+](C)=CN1
0.0, 7.2 ± 0.7, 9.2 ± 0.7, 27.2 ± 0.7

C=C1CCCC(CC)/C1=C\C < C=C[C@@H]1C(=C)CCC[C@@H]1CC < C=C(/C=C/C)CCC/C=C\C
0.0, 3.4 ± 0.4, 18.9 ± 0.4

C/C=C1\C=CN(C)CO1 < CC#C/C=C\N(C)CO < [CH2-][N+]1=CC=C(CC)OC1
0.0, 21.2 ± 0.6, 25.7 ± 0.6

C=C(C)CC1=C(C)C=CC1 < C=C(C)/C=C1/CCC=C1C < CC1=CC2(CCC=C2C)C1 < C=C=CCCC1=CC(C)C1
0.0, 2.2 ± 0.5, 10.2 ± 0.4, 44.3 ± 0.4

Cc1oc(=O)oc1C < C=C1OC(=O)OC1C < C[C@@]12C[C@@H]1OC(=O)O2 < CC1(OC(=O)O)C=C1
0.0, 5.3 ± 0.3, 18.5 ± 0.3, 42.9 ± 0.3

CCC1(/C=C\O)CNCO1 < CC/C(=C\C=O)CNCO < CC/C(=C\C=O)OCNC < CC/C(=C/C=O)CNCO < C=NCC(O)(/C=C\O)CC < C/C=C(/C=C\O)CNCO < CCC(=C=CO)CNCO
0.0, 5.2 ± 0.7, 5.9 ± 0.7, 6.1 ± 0.7, 8.2 ± 0.7, 14.1 ± 0.7, 30.0 ± 0.7